Calculated reaction energies (electronic energies, gas phase; relative to separate molecules; machine-learned potential, ±0.6 kcal/mol)

CC[C:1]1(CC)N(C)[CH2:2]1 → CC[C:1](CC)=[N+](C)[CH2-:2] (ring opening): broken C1–C2; energy change 22.2 kcal/mol

CC[C:1]1(CC)[CH2:2][N:3]1C → CC[CH:1](CC)/[CH:2]=[N:3]\C (rearrangement): broken C1–N3, C2–H4; formed C1–H4; energy change -14.0 kcal/mol

CCC1(CC)[CH2:1][N:2]1C → CCC1(CC)[CH-:1][NH+:2]1C ([1,2] hydrogen shift): broken C1–H3; formed N2–H3; energy change 49.1 kcal/mol

CCC1(CC)[CH2:1][N:2]1[CH3:3] → CCC(CC)([CH3:1])[N:2]=[CH2:3] (rearrangement): broken C1–N2, C3–H4; formed C1–H4; energy change -14.3 kcal/mol

C[C:5](N=O)=[CH2:4].O=C[BH:3][CH2:2]C=[CH2:1] → C[C:5](N=O)([CH2:1]C=[CH2:2])[CH2:4][BH:3]C=O (two become one): broken C2–B3; formed C1–C5, B3–C4; energy change -29.2 kcal/mol